[1,5] shift of a group: 6 computed examples (gas phase, no zero-point energy; closed-shell steps only; from a machine-learned potential)

(barrier, reaction energy; kcal/mol)
C=C/C=C(/CO)CCl → C=C(/C=C\CCl)CO: 43.2 ± 0.6, +3.5 ± 0.6
C#C/C(C(C)=N)=C(/C)N(C)S → C/N=C(\C)C(=C=CS)C(C)=N: 40.3 ± 2.1, -19.1 ± 0.8
C/N=C(C)/C=C/C(C)(Cl)[SiH2]Cl → C/C(=C/C=C(\C)Cl)N(C)[SiH2]Cl: 38.5 ± 0.8, -13.6 ± 0.8
C#C/C(C)=C\C1(O)CN1 → CC1=C=CNCC(O)=C1: 47.9 ± 2.1, -11.4 ± 0.6
CB/N=C(N)\C(Cl)=C\C → B=N/C(N)=C(/Cl)C(C)C: 56.7 ± 0.7, +9.1 ± 0.6
C=CC1=NC(C)C(=S)C(C)=N1 → C=CC1=NC(C)(C)C(=S)C=N1: 47.7 ± 0.8, +2.9 ± 0.8